Calculated start, saddle point and product (gas phase, no zero-point energy; ±1.3 kcal/mol)

C[C@@]1(N)CO[C@@H]1CF → C=C(C)N.O=CCF (retro-[2+2] cycloaddition)

18
reactant, positions in Å
C -0.15 -1.80 0.52
C 0.09 -0.49 -0.20
N 1.46 -0.44 -0.67
C -1.07 -0.09 -1.13
O -1.59 0.82 -0.14
C -0.38 0.72 0.65
C 0.48 1.95 0.56
F -0.09 2.97 1.30
H -0.02 -2.64 -0.17
H -1.16 -1.84 0.92
H 0.56 -1.92 1.34
H 1.58 0.27 -1.39
H 1.73 -1.32 -1.08
H -1.79 -0.87 -1.39
H -0.75 0.43 -2.03
H -0.61 0.51 1.69
H 0.56 2.30 -0.47
H 1.47 1.74 0.96

18
transition state, 58.6 kcal/mol above the reactant
C 0.07 -2.08 -0.11
C 0.10 -0.77 -0.79
N 1.25 -0.40 -1.48
C -1.02 0.20 -0.72
O -1.52 0.39 0.61
C -0.65 0.94 1.50
C 0.49 1.77 1.10
F 0.05 3.02 0.57
H 0.13 -2.92 -0.81
H -0.85 -2.19 0.46
H 0.91 -2.19 0.59
H 1.13 0.30 -2.19
H 1.79 -1.18 -1.84
H -1.91 -0.15 -1.26
H -0.73 1.16 -1.15
H -1.10 1.05 2.48
H 1.11 1.32 0.33
H 1.09 2.00 1.98

18
product, 0.0 kcal/mol relative to the reactant
C -0.26 -2.12 -0.10
C 0.05 -0.91 -0.92
N 1.41 -0.61 -1.01
C -0.90 -0.13 -1.46
O -1.60 1.22 1.93
C -0.44 1.14 1.63
C 0.34 2.20 0.93
F -0.44 3.27 0.57
H 0.18 -3.01 -0.55
H -1.34 -2.27 -0.02
H 0.15 -2.02 0.90
H 1.65 -0.02 -1.78
H 2.01 -1.42 -0.99
H -1.94 -0.35 -1.30
H -0.65 0.75 -2.05
H 0.16 0.24 1.87
H 0.80 1.77 0.04
H 1.14 2.55 1.59

Bond lengths, start to saddle to product (Å; atoms in order): C2–C6 1.55, 2.95, 3.31; C4–O5 1.44, 1.44, 3.72